[1,2] shift of a group, calculated (gas phase, electronic energies; closed-shell steps only)

(barrier, reaction energy; kJ/mol)
O=C(Br)C1=NC(=S)C1 | [O-]/C(Br)=C1\CC#S#[N+]1 | 205 ± 9 | 69 ± 2
CC1CON(C)SN1 | C/N=S1/NC(C)CO1 | 171 ± 9 | -55 ± 2
NC(F)(N=O)P1OO1 | N/C(F)=[N+](\[O-])P1OO1 | 58 ± 2 | -70 ± 2
CP(C)(F)=CC=[N+]([O-])[O-] | CP(C)C(F)C=[N+]([O-])[O-] | 5 ± 3 | -25 ± 3
NSC(=O)CCCl | O=C(CCCl)[NH2+][S-] | 144 ± 2 | 94 ± 2
OC1=C2CC(F)(CO1)O2 | O[C@@]12[C]O[C@@](F)(CO1)C2 | 102 ± 3 | -47 ± 3